Calculated start, saddle point and product (gas phase, no zero-point energy; machine-learned potential, ±0.03 eV)

CNCC[C@@H]1NN2S[C@H]12 → CNCCC1NN=C1S

Reactant (Å):
C 1.91 -1.58 -1.81
N 1.07 -1.29 -0.66
C -0.11 -0.52 -1.04
C -1.07 -0.32 0.12
C -0.45 0.47 1.25
N -1.32 0.87 2.39
N -0.96 2.29 2.25
S -1.56 2.91 0.62
C -0.14 1.95 1.07
H 2.19 -0.69 -2.39
H 1.38 -2.26 -2.48
H 2.82 -2.09 -1.48
H 1.61 -0.77 0.01
H 0.15 0.46 -1.47
H -0.62 -1.08 -1.83
H -1.38 -1.30 0.50
H -1.95 0.20 -0.23
H 0.41 -0.06 1.67
H -2.32 0.75 2.21
H 0.84 2.39 0.93

Transition state (Å), 1.16 eV above it:
C 1.57 -1.62 -2.07
N 0.89 -1.28 -0.83
C -0.28 -0.45 -1.07
C -1.12 -0.28 0.19
C -0.40 0.46 1.29
N -1.20 0.73 2.50
N -1.03 2.10 2.43
S -0.18 3.15 -0.08
C -0.37 1.99 1.23
H 1.85 -0.75 -2.67
H 0.91 -2.25 -2.67
H 2.47 -2.19 -1.85
H 1.54 -0.78 -0.24
H -0.02 0.53 -1.48
H -0.89 -0.96 -1.82
H -1.40 -1.27 0.57
H -2.04 0.27 -0.05
H 0.56 0.01 1.54
H -1.00 0.31 3.40
H 0.65 2.60 1.30

Product (Å), at -0.78 eV:
C 1.78 -1.21 -1.97
N 0.97 -1.09 -0.76
C -0.32 -0.47 -1.04
C -1.21 -0.45 0.19
C -0.61 0.27 1.37
N -1.58 0.55 2.48
N -1.26 1.97 2.39
S 0.14 3.00 0.31
C -0.50 1.77 1.36
H 1.90 -0.27 -2.51
H 1.31 -1.93 -2.64
H 2.77 -1.59 -1.70
H 1.48 -0.54 -0.08
H -0.21 0.55 -1.44
H -0.80 -1.07 -1.81
H -1.43 -1.48 0.49
H -2.16 0.03 -0.05
H 0.29 -0.22 1.74
H -1.27 0.21 3.39
H 1.22 2.30 -0.06

Bond lengths, start to saddle to product (Å; atoms in order): N7-S8 1.84, 2.86, 2.71; C9-H20 1.08, 1.19, 2.29; S8-H20 2.48, 1.71, 1.34